Lowest calculated barriers found (gas phase, electronic energies; products apart; machine-learned potential)

product, barrier, reaction energy (kJ/mol)

**CC#CC(=O)N(C)O**
CC=C=C([O-])[N+](C)=O	205 ± 2	172 ± 9
C=NO.CC=C=C=O	246 ± 2	123 ± 2
C=NC(=O)C#CC.O	302 ± 2	-48 ± 2